Computed activation energies (gas phase, electronic energies; from a machine-learned potential)

reaction, barrier (kJ/mol)
C/N=C(/C)C(C)(C)Cl>>C=NC(C)=C(C)C.Cl  211 ± 2
CCP(C)C(C)CBr>>Br.C=C(C)P(C)CC  228 ± 3
CCP(C)C(C)CBr>>CCP(C)C(C)(C)Br  260 ± 2
CCP(C)C(C)CBr>>CCC(Br)P(C)CC  294 ± 2
CCP(C)C(C)CBr>>C=CP(C)CC.CBr  374 ± 9
NC(Cl)CBS>>[NH2+]=CC[BH-](S)Cl  35 ± 2
NC(Cl)CBS>>Cl.N/C=C/BS  114 ± 2
N#CC#CN(P)CO>>C=O.N#CC=C=NP  165 ± 3
N#CC#CN(P)CO>>N#C/C=[C-]/[N+](=P)CO  199 ± 2
N#CC#CN(P)CO>>C=O.N#CC#CNP  238 ± 3
C[C@H]1OCS[C@@H](F)S1>>CC=O.[CH2-][S+]1SC1F  208 ± 2
C[C@H]1OCS[C@@H](F)S1>>C=CSC(F)SCO  286 ± 2
C=C1[C@H](F)CCO[C@]1(C)O>>C=C(C(C)=O)C(F)CCO  192 ± 3
C=C1[C@H](F)CCO[C@]1(C)O>>C/C(O)=C(/C)C(F)CC=O  256 ± 3
C=C1[C@H](F)CCO[C@]1(C)O>>CC1(O)OCCC=C1CF  262 ± 3
C=C1[C@H](F)CCO[C@]1(C)O>>C=C1C=CCOC1(C)O.F  267 ± 3
C=C1[C@H](F)CCO[C@]1(C)O>>C=C(O)C(=C)C(F)CCO  311 ± 3
C=C1[C@H](F)CCO[C@]1(C)O>>C=CC(F)CCOC(C)=O  326 ± 3
C=C1[C@H](F)CCO[C@]1(C)O>>C=CC(F)C(=C)C(C)(O)O  345 ± 3
C=C1[C@H](F)CCO[C@]1(C)O>>C.C=C1C(=O)OCCC1F  380 ± 3